Isomers, calculated energies in kcal/mol (gas phase, electronic energies; best shapes found; machine-learned potential, ±0.6 kcal/mol)

| isomer | energy |
|---|---|
| C=CC(=O)C(=C)C(N)S | 0.0 |
| C=CCC(=C=O)C(N)S | 7.3 |
| C=CC(=O)C(=C)C([NH3+])[S-] | 15.3 |
| C=C=C(O)C(=C)C(N)S | 26.4 |

---

| isomer | energy |
|---|---|
| CN1BCC(=C=O)CC1 | 0.0 |
| C=[N+]1CCC2(C=O)C[BH-]12 | 22.9 |
| CN1CCC2(C=O)CB12 | 34.2 |

---

| isomer | energy |
|---|---|
| N=CC(=N)C(O)O | 0.0 |
| N=C1CNOC1O | 33.1 |
| N=C(C=O)CNO | 37.7 |
| N[C@]12CNO[C@H]1O2 | 43.1 |
| N[C@]12CN1O[C@H]2O | 57.1 |

---

| isomer | energy |
|---|---|
| CCC(C)(C)[SiH](Cl)NCS | 0.0 |
| CCC(C)(C)[SiH](Cl)SCN | 1.0 |
| CCC(C)(C)[SiH](Cl)[NH2+]C[S-] | 29.3 |